Computed reactant, transition state and product (gas phase, no zero-point energy; ±0.6 kcal/mol)

N#CC(O)(CS)CCO → OCCC1(O)[C]NSC1

18
reactant, positions in Å
C 0.2 0.7 -0.2
O -0.6 1.6 0.4
C 1.4 1.3 -0.8
N 2.4 1.9 -1.3
C -0.5 -0.0 -1.4
C 0.7 -0.3 0.8
C -0.4 -1.1 1.5
O 0.2 -1.9 2.5
S -1.1 1.2 -2.6
H -1.0 2.2 -0.3
H 0.1 -0.7 -1.9
H -1.4 -0.5 -1.0
H 1.3 0.2 1.6
H 1.4 -1.0 0.4
H -0.9 -1.7 0.8
H -1.1 -0.4 1.9
H -0.5 -2.3 3.0
H 0.0 1.6 -3.1

18
transition state, 57.5 kcal/mol above the reactant
C 0.2 0.6 -0.2
O -0.5 1.6 0.4
C 1.4 1.3 -0.9
N 1.4 1.9 -1.9
C -0.5 -0.0 -1.4
C 0.7 -0.4 0.9
C -0.5 -1.1 1.5
O 0.1 -1.9 2.6
S -1.0 1.2 -2.6
H -1.0 2.0 -0.4
H 0.1 -0.8 -1.8
H -1.4 -0.5 -1.0
H 1.2 0.2 1.6
H 1.4 -1.1 0.4
H -0.9 -1.8 0.8
H -1.2 -0.4 1.9
H -0.6 -2.4 3.0
H 1.3 2.3 -2.8

18
product, 41.9 kcal/mol relative to the reactant
C 0.2 0.6 -0.2
O -0.6 1.6 0.5
C 1.3 1.5 -0.9
N 0.9 1.8 -2.1
C -0.6 -0.1 -1.3
C 0.7 -0.3 0.8
C -0.3 -1.2 1.5
O 0.4 -2.0 2.4
S -0.7 1.1 -2.7
H -1.0 2.2 -0.1
H -0.1 -1.0 -1.7
H -1.6 -0.3 -1.0
H 1.3 0.2 1.6
H 1.5 -1.0 0.3
H -0.8 -1.8 0.8
H -1.0 -0.5 2.0
H -0.3 -2.5 2.9
H 1.4 2.4 -2.7

Changing bonds at start, saddle and product (Å; atoms numbered as listed): S9–H18 1.34, 2.52, 2.44; N4–S9 3.81, 2.61, 1.83; N4–H18 2.93, 1.01, 1.01


O=C(/C=C/C1CO1)Cc1ccccc1 → O=CC/C=C/C(=O)Cc1ccccc1

26
reactant, positions in Å
C 1.1 -1.5 0.2
C -0.0 -2.1 -0.2
C -1.4 -1.7 0.2
O -2.3 -2.2 -0.4
C -1.6 -0.6 1.2
C 2.4 -1.9 -0.2
C 2.9 -1.8 -1.6
O 2.5 -3.1 -1.1
C -1.3 0.8 0.7
C -1.8 1.2 -0.5
C -1.5 2.5 -1.0
C -0.7 3.3 -0.3
C -0.1 2.9 0.9
C -0.4 1.6 1.4
H 1.1 -0.7 1.0
H 0.0 -2.9 -0.9
H -0.9 -0.8 2.1
H -2.6 -0.7 1.5
H 3.2 -1.9 0.6
H 3.9 -1.6 -1.8
H 2.1 -1.4 -2.3
H -2.4 0.6 -1.1
H -1.9 2.8 -1.9
H -0.5 4.3 -0.6
H 0.5 3.6 1.5
H -0.0 1.3 2.4

26
transition state, 50.2 kcal/mol above the reactant
C 1.1 -1.4 0.2
C 0.0 -2.1 -0.2
C -1.4 -1.7 0.2
O -2.3 -2.2 -0.3
C -1.6 -0.6 1.3
C 2.4 -1.5 -0.3
C 2.7 -2.0 -1.7
O 2.0 -3.2 -1.8
C -1.2 0.8 0.8
C -1.8 1.2 -0.4
C -1.5 2.5 -0.9
C -0.7 3.3 -0.2
C -0.1 2.9 1.0
C -0.4 1.6 1.5
H 1.1 -0.7 1.1
H 0.1 -2.9 -0.9
H -0.9 -0.9 2.2
H -2.6 -0.7 1.6
H 3.2 -1.1 0.3
H 3.8 -2.2 -1.7
H 2.5 -1.3 -2.5
H -2.4 0.5 -1.0
H -1.9 2.8 -1.9
H -0.4 4.3 -0.6
H 0.5 3.5 1.6
H -0.0 1.3 2.4

26
product, -19.3 kcal/mol relative to the reactant
C 1.2 -1.4 0.0
C 0.0 -2.0 -0.4
C -1.3 -1.6 0.0
O -2.3 -2.1 -0.5
C -1.5 -0.6 1.1
C 2.6 -1.6 -0.4
C 2.9 -2.9 -1.1
O 2.1 -3.9 -1.3
C -1.3 0.9 0.7
C -1.9 1.3 -0.5
C -1.7 2.6 -1.0
C -0.9 3.5 -0.2
C -0.3 3.0 0.9
C -0.5 1.7 1.4
H 1.1 -0.6 0.7
H 0.1 -2.7 -1.2
H -0.8 -0.8 2.0
H -2.5 -0.7 1.5
H 3.2 -1.5 0.4
H 3.9 -3.0 -1.4
H 2.9 -0.8 -1.1
H -2.5 0.6 -1.1
H -2.1 2.9 -1.9
H -0.7 4.5 -0.6
H 0.4 3.7 1.5
H -0.0 1.4 2.3

Bond lengths, start to saddle to product (Å; atoms in order): C6–O8 1.42, 2.29, 2.42; C7–H21 1.08, 1.10, 2.10; C6–H21 2.20, 2.16, 1.10


NOCC#CC(F)S → C=C=CC(F)S.N=O

14
reactant, positions in Å
N 0.2 -2.6 0.5
O 0.2 -1.7 1.7
C 1.0 -0.6 1.5
C 0.4 0.3 0.5
C -0.0 1.0 -0.4
C -0.6 1.9 -1.4
F -0.1 1.5 -2.6
S -2.4 1.9 -1.4
H -0.1 -2.0 -0.2
H 1.2 -2.8 0.4
H 2.0 -0.8 1.3
H 0.9 -0.1 2.5
H -0.3 2.9 -1.3
H -2.5 0.6 -1.2

14
transition state, 44.4 kcal/mol above the reactant
N -0.0 -2.0 0.1
O 0.3 -1.9 1.3
C 1.2 -0.0 1.9
C 0.6 0.6 0.8
C -0.0 0.5 -0.2
C -0.5 1.3 -1.4
F 0.0 0.7 -2.6
S -2.3 1.3 -1.5
H -0.4 -0.8 -0.2
H 0.8 -2.2 -0.5
H 2.2 -0.2 1.9
H 0.7 -0.0 2.9
H -0.2 2.3 -1.3
H -2.5 0.0 -1.2

14
product, 16.4 kcal/mol relative to the reactant
N 0.4 -3.0 0.2
O 0.6 -3.1 1.4
C 1.2 0.7 1.8
C 0.5 0.5 0.8
C -0.3 0.3 -0.3
C -0.6 1.4 -1.3
F -0.1 1.0 -2.5
S -2.4 1.7 -1.4
H -0.7 -0.7 -0.5
H 1.2 -3.3 -0.4
H 2.3 0.6 1.8
H 0.7 1.0 2.8
H -0.2 2.3 -1.0
H -2.8 0.4 -1.4

Bond lengths, start to saddle to product (Å; atoms in order): N1–H9 1.02, 1.24, 2.60; O2–C3 1.42, 2.17, 3.88; C5–H9 2.98, 1.38, 1.08